Loss of water: 4 computed examples (gas phase, no zero-point energy; products apart; closed-shell steps only; from a machine-learned potential)

(reaction energy, barrier; eV)
O[C@@]1(S)CCC[C@H]([SiH3])C1 → O.[SiH3]C1CCC=C(S)C1: 0.63 ± 0.03, 3.18 ± 0.03
O=C(O)/C=C(\CF)C1CC1 → O.O=C=C=C(CF)C1CC1: 2.09 ± 0.03, 3.55 ± 0.03
OC12CCN(CC1)CO2 → C1=C2CCN(C1)CO2.O: 3.24 ± 0.03, 3.91 ± 0.03
OC/C=C/C1CC1 → C=CC=C1CC1.O: 0.77 ± 0.01, 3.92 ± 0.01